Computed activation energies (electronic energies, gas phase; ±0.5 kcal/mol)

From CC/C=C(/CC(C)N)NC

| product | barrier (kcal/mol) | kind |
|---|---|---|
| C=C(CCC)NC.CC=N | 44.6 |  |
| C/C=C/C(=C/CC)NC.N | 68.7 | loss of ammonia |

* * *

From FC1=CN/C(=N\S)C1

| product | barrier (kcal/mol) | kind |
|---|---|---|
| FC1=CN/C(=[NH+]\[S-])C1 | 43.1 | [1,2] hydrogen shift |
| Fc1c[nH]c(NS)c1 | 66.6 | [1,3] hydrogen shift |
| FC1=C[NH2+]C([N-]S)=C1 | 76.5 | hydrogen shift |

* * *

From CC(CN)=C1NN1

| product | barrier (kcal/mol) | kind |
|---|---|---|
| CC1(CN)NC1=N | 22.3 | [1,3] shift of a group |
| C=C(C)C1=NN1.N | 39.2 | loss of ammonia |
| C/C(CN)=C1\[N-][NH2+]1 | 44.8 | [1,2] hydrogen shift |
| C/C(=[C-]/[NH+]=N)CN | 51.5 | ring opening |
| C[C@@]1(CN)[C@H]2NN21 | 70.9 |  |

* * *

From CC1=C=C(C)C(C)CO1

| product | barrier (kcal/mol) | kind |
|---|---|---|
| C=O.CC#C/C(C)=C\C | 35.9 | retro-[4+2] cycloaddition |
| C=CC.CC#CC(C)=O | 37.7 | retro-[4+2] cycloaddition |
| CC#C[C@@H](C)[C@@H](C)C=O | 51.4 |  |
| C=CCOC(C)C#CC | 53.0 |  |
| CC=C=C(C)C(C)C=O | 63.0 |  |
| CC1=C2[C@@H](C)[C@]2(C)CO1 | 65.8 |  |